Isomers, calculated energies in kcal/mol (electronic energies, gas phase; best shapes found; from a machine-learned potential)

O=C=C1S[C@@H]2C[C@H]1C=N2 < O=C1C(=S)[C@H]2CC=N[C@@H]12 < O=C1C=N[C@H]2C[C@H]2C1=S < OC(=C=S)C1C=CC=N1 < O=C1C=NC2CC=C1S2
0.0, 4.0 ± 0.6, 7.0 ± 0.7, 15.8 ± 0.6, 24.9 ± 0.7

O=C[C@H]1CS[C@H](Br)S1 < OCC1=CSC(Br)S1 < OC[C@]1(C=S)S[C@@H]1Br < OCC1C=[S+][C-](Br)S1 < OCC(=C/[S-])/[S+]=C/Br
0.0, 6.0 ± 0.6, 24.9 ± 0.6, 44.2 ± 0.6, 49.6 ± 0.6

CC#CC(O)CC(C)=S < CC#CC(O)/C=C(/C)S < C=C=C1[C@H]([C@@H](C)S)[C@@H]1O
0.0, 3.8 ± 0.6, 22.4 ± 0.7

N[C@H]1CC[C@@H](Cl)O1 < N=CCCC(O)Cl < NC(O)C/C=C/Cl
0.0, 13.9 ± 0.5, 16.5 ± 0.5

CC1=C(/C=C(\C)Cl)C1 < CC1=C(/C=C(/C)Cl)C1 < C=C1C[C@@]12C[C@H](Cl)C2 < C=C1C/C1=C/C(C)Cl < C/C=C/C1=C(CCl)C1 < CCC1=C(/C=C/Cl)C1
0.0, 0.1 ± 0.6, 1.1 ± 0.6, 2.8 ± 0.6, 4.0 ± 0.6, 4.4 ± 0.6

CP(C)/C=C/C([O-])F < CP(C)[CH-]CC(=O)F < CP(C)[CH-]C(F)C=O
0.0, 5.0 ± 0.6, 13.0 ± 0.6

CC1NC(=O)C=CC1=O < C[C@H]1N[C@H](C=C=O)C1=O < CC(N)C(=O)C=C=C=O < N[C@H]1C[C@]1(O)C=C=C=O < CC(N)C(O)=C=C=C=O
0.0, 46.8 ± 0.6, 53.3 ± 0.6, 68.7 ± 0.6, 71.3 ± 0.6

N=C1C=N[C@H](Cl)[C@@H]1S < N/C(C=S)=C/N=C\Cl < NC(=C=S)/C=N\CCl
0.0, 3.3 ± 0.6, 24.2 ± 0.6

CC1=CC=CCC1 < CC1=CCC=CC1 < CC1C=CC=CC1 < C=C1CC=CC1C < C[C@H]1C=C[C@@H]2C[C@H]12 < C=C/C=C\C=C\C
0.0, 0.3 ± 0.3, 2.3 ± 0.3, 7.7 ± 0.3, 13.8 ± 0.3, 17.9 ± 0.3

O=C=NC(=O)CF < O=C1COC(F)=N1 < O=C(F)/N=C1\CO1
0.0, 4.1 ± 0.5, 33.9 ± 0.5